Reactions found by calculation (electronic energies, gas phase; reactants and products apart; closed-shell steps only; ±0.5 kcal/mol)

reactant: CC[CH2:1][CH:2](CN)[F:3]
product: CC/[CH:1]=[CH:2]/CN.[FH:3]
bonds: broken C1–H4, C2–F3; formed F3–H4
barrier: 58.8 kcal/mol
reaction energy: 15.8 kcal/mol

reactant: CCC[CH:1]([CH2:2]N)[F:3]
product: CCC/[CH:1]=[CH:2]/N.[FH:3]
bonds: broken C1–F3, C2–H4; formed F3–H4
barrier: 61.1 kcal/mol
reaction energy: 11.8 kcal/mol

reactant: CCC[CH:1](F)C[NH2:2]
product: CCC[C-:1](F)C[NH3+:2]
bonds: broken C1–H3; formed N2–H3
barrier: 73.6 kcal/mol
reaction energy: 71.6 kcal/mol

reactant: CCC[CH:1](F)[CH2:2][NH2:3]
product: CCC[C:1](F)=[CH2:2].[NH3:3]
bonds: broken C1–H4, C2–N3; formed N3–H4
barrier: 76.7 kcal/mol
reaction energy: 14.1 kcal/mol

reactant: CCC[CH:1](F)[CH2:2][NH2:3]
product: CCC[CH2:1]F.[CH2:2]=[NH:3]
bonds: broken C1–C2, N3–H4; formed C1–H4
barrier: 113.9 kcal/mol
reaction energy: 25.7 kcal/mol

reactant: C=CC[C:1](C)=[O:2].[NH3:3]
product: C=CC[C:1](C)([OH:2])[NH2:3]
bonds: broken N3–H4; formed C1–N3, O2–H4
barrier: 31.5 kcal/mol
reaction energy: -8.8 kcal/mol

reactant: CC(=O)C[CH:2]=[CH2:1].[NH3:3]
product: CC(=O)C[CH2:2][CH2:1][NH2:3]
bonds: broken N3–H4; formed C1–N3, C2–H4
barrier: 50.8 kcal/mol
reaction energy: -16.8 kcal/mol

reactant: CC(=O)C[CH:2]=[CH2:1].[NH3:3]
product: CC(=O)C[CH:2]([CH3:1])[NH2:3]
bonds: broken N3–H4; formed C1–H4, C2–N3
barrier: 52.0 kcal/mol
reaction energy: -19.5 kcal/mol

reactant: C[C:3](C[CH:2]=[CH2:1])=[O:4].[NH3:5]
product: C[C@@:3]1([NH2:5])C[C@H:2]([CH3:1])[O:4]1
bonds: broken N5–H6; formed C1–H6, C2–O4, C3–N5
barrier: 58.6 kcal/mol
reaction energy: -6.1 kcal/mol